Loss of hydrogen chloride, calculated reaction energy (gas phase, no zero-point energy; products apart; closed-shell steps only; from a machine-learned potential, ±0.6 kcal/mol)

(reaction energy; kcal/mol)
C=C1O/C(=C\Cl)C(=C)C1(S)Cl | C=C1O/C(=C\Cl)C(=C)C1=S.Cl | 4
CO[C@]1(O)C[C@@H]1Cl | COC1(O)C=C1.Cl | 37
O[C@]1(Cl)CC=CN[C@]1(Cl)CBr | Cl.O=C1CC=CNC1(Cl)CBr | 7
C/C(=C(/O)C=O)C(C)(F)Cl | C/C(F)=C(/C)C(=O)C=O.Cl | 15
CCO[C@]1(Cl)CC[C@H](N)[C@@H]1C | CCOC1=C(C)C(N)CC1.Cl | 18
C=C(N)C(O)(S)Cl | C=C(N)C(=O)S.Cl | -4
COP(C)C(=O)Cl | CP1OCC1=O.Cl | 23
CC(S)OP(C)Cl | C=POC(C)S.Cl | 42
CC=C=CC(F)(Cl)CC | CC#C/C=C(/F)CC.Cl | 14
BC(=O)C(C)=C=C(F)Cl | BC(=O)C(=C)C#CF.Cl | 30
O[C@]1(Cl)CC=CN[C@]1(Cl)CBr | Cl.OC1(Cl)CC=CN=C1CBr | 16
C=C(C)C(Cl)(N=N)NC | C=C(C)/C(N=N)=N/C.Cl | 12
C=C(N)C(O)(S)Cl | C=C(N)C(O)=S.Cl | -2
C/C=C(/C(C)C)C(C)Cl | C=C/C(=C/C)C(C)C.Cl | 19
C[C@H](CO)C[C@H](Cl)Br | CC(/C=C/Br)CO.Cl | 18